Calculated reaction energies (gas phase, no zero-point energy; products apart; ±0.6 kcal/mol)

From O/C(=C1\CO1)C1CS1
- OC1=CCSC12CO2: reaction energy -28 kcal/mol  ([1,3] shift of a group)
- O/C(CC=S)=C1\CO1: reaction energy +5 kcal/mol
- OC(/C=C\S)=C1\CO1: reaction energy +3 kcal/mol

---

From C/C=C/CC1(C)SC1=O
- C/C=C/CC(C)=S.[C-]#[O+]: reaction energy +2 kcal/mol  (retro-[2+1] cycloaddition)
- CC1=CCC(C)(S)C1=O: reaction energy -25 kcal/mol
- C=CC(C)SC(C)=C=O: reaction energy +7 kcal/mol
- C/C=C/CC(=S)C(C)=O: reaction energy -1 kcal/mol
- C=C(C/C=C/C)C(O)=S: reaction energy -3 kcal/mol

---

From COC/C(C)=C\SNO
- COCC(C)C=S.N=O: reaction energy +23 kcal/mol
- COCC(C)/C=[S+]\N[O-]: reaction energy +26 kcal/mol  ([1,5] hydrogen shift)
- COCC1(C)CSNO1: reaction energy -12 kcal/mol